Calculated reaction energies (electronic energies, gas phase; reactants and products apart; closed-shell steps only)

Reactions of C=C[C@]1(C)[BH2-][C@@H]1C#[N+]C
* BC1(C)C=C(N=C)CC1, reaction energy -0.90 ± 0.03 eV

---

Reactions of C=C(CCCl)CC(C)N
* C=CC(=C)CC(C)N.Cl, reaction energy 0.62 ± 0.03 eV  (loss of hydrogen chloride)
* C[C@H]1C[C@@](C)(CCCl)N1, reaction energy 0.14 ± 0.03 eV
* C=CCC(=C)CCCl.N, reaction energy 0.72 ± 0.03 eV  (loss of ammonia)
* C.C=C(CC=N)CCCl, reaction energy 0.69 ± 0.03 eV  (loss of methane)
* C=C(C)CCCl.CC=N, reaction energy 0.74 ± 0.03 eV
* N[C@H]1CC[C@H](CCCl)C1, reaction energy -0.64 ± 0.03 eV

---

Reactions of CCCOCCO
* C=CC.OCCO, reaction energy 0.71 ± 0.01 eV  (loss of propene)
* C=COCCC.O, reaction energy 0.38 ± 0.01 eV  (loss of water)
* C1COCO1.CC, reaction energy 0.56 ± 0.01 eV  (loss of ethane)
* C=O.CCCOC, reaction energy 0.97 ± 0.01 eV  (loss of formaldehyde)

---

Reactions of C/C=C1/SC1(C)CC
* CC[C@]1(C)C(=S)[C@@H]1C, reaction energy 0.52 ± 0.02 eV  ([1,3] shift of a group)
* C=C(CC)/C(S)=C\C, reaction energy -0.08 ± 0.02 eV
* C=CC(=S)C(C)CC, reaction energy -0.19 ± 0.02 eV
* C/C=C(\C)C(=S)CC, reaction energy -0.32 ± 0.02 eV

---

Reactions of C/C=C(/C[SiH3])C(N)S
* C/C=C(/C[SiH3])C([NH3+])[S-], reaction energy 0.89 ± 0.02 eV  ([1,3] hydrogen shift)
* CC(S)/C(=C\N)C[SiH3], reaction energy -0.15 ± 0.02 eV  ([1,3] shift of a group)
* CC[C@]1(C[SiH3])S[C@H]1N, reaction energy -0.30 ± 0.02 eV
* C=C/C(=C\N)C[SiH3].S, reaction energy 0.65 ± 0.02 eV  (loss of hydrogen sulfide)
* CC[C@]1(C[SiH3])S[C@@H]1N, reaction energy -0.29 ± 0.02 eV
* C/C=C(/C)C(N)S[SiH3], reaction energy -0.73 ± 0.02 eV

---

Reactions of C/C=C/CS.CN1BC1N
* C/C=C/CSBN(C)CN, reaction energy -2.78 ± 0.03 eV
* CN(BC/C=C/CS)CN, reaction energy -2.01 ± 0.03 eV

---

Reactions of C/C=C(\CN)C(N)NC
* C=N.CC/C(=C\N)CN, reaction energy 0.66 ± 0.03 eV
* C/C=C(/C=N)CN.CN, reaction energy 0.48 ± 0.03 eV  (loss of methylamine)
* C/C=C(/C=N/C)CN.N, reaction energy 0.22 ± 0.03 eV  (loss of ammonia)
* CC[C@]1([C@H](N)NC)CN1, reaction energy 0.28 ± 0.03 eV
* C[C@H]1CN[C@H](N)[C@@H]1CN, reaction energy -0.78 ± 0.03 eV
* CC[C@]1(CN)CN[C@@H]1N, reaction energy -0.01 ± 0.03 eV
* C/C=C/C(N)NC.C=N, reaction energy 0.95 ± 0.03 eV

---

Reactions of O=C1CSP1.S=C1CN2C=C(O1)O2
* OC1(SC2=CN3C=C(O2)O3)CSP1, reaction energy 0.32 ± 0.04 eV  (addition)